Isomers by computed energy, kJ/mol (electronic energies, gas phase; best shapes found; machine-learned potential)

| isomer | energy |
|---|---|
| CB[C@H](CN)[C@@H](C)F | 0 |
| B[C@@](C)(CN)[C@@H](C)F | 56 ± 2 |
| [BH3-][C@@](C)(C=[NH2+])[C@@H](C)F | 79 ± 2 |

| isomer | energy |
|---|---|
| C[SiH2]OC1(C)COPO1 | 0 |
| C=C(O[SiH2]OC)OPC | 46 ± 3 |
| C=C(O[SiH2]C)OPOC | 85 ± 3 |

| isomer | energy |
|---|---|
| C[Si]1(O)CPC(=O)N1NC=O | 0 |
| C[Si]1(OC=O)CPC(=O)N1N | 34 ± 3 |
| C[Si]12CP(OCO1)C(=O)N2N | 40 ± 3 |
| C[Si@@]12CPC(=O)N1N[C@H](O)O2 | 99 ± 3 |
| C[Si](CP=C=O)(NN)OC=O | 146 ± 3 |
| C[Si]1(OC=O)CP=C([O-])[NH+]1N | 163 ± 3 |

| isomer | energy |
|---|---|
| C[C@@H]1C(=O)O[C@@]1(C)[C@@H](F)SS | 0 |
| C[C@H]1C(=O)O[C@@]1(C)[C@@H](F)SS | 1 ± 3 |
| CC(=C=O)[C@@](O)(SS)[C@@H](C)F | 69 ± 3 |
| CC(=C=O)[C@@](C)(O)[C@@H](F)SS | 77 ± 3 |

| isomer | energy |
|---|---|
| O=C1C=CCO1 | 0 |
| C#COCC=O | 286 ± 9 |
| C1=C2OCC1O2 | 585 ± 9 |

| isomer | energy |
|---|---|
| CB1CCC(=N)CS1 | 0 |
| CB1SC[C@@]2(N)C[C@@H]12 | 44 ± 2 |
| CSB(C)C1CC1=N | 157 ± 2 |
| CB1S[CH-][C@@]2([NH3+])C[C@@H]12 | 333 ± 2 |

| isomer | energy |
|---|---|
| O=N[C@@]12C[C@H](Cl)C[C@@H]1CO2 | 0 |
| ON1[C@@]23CO[C@@]12C[C@H](Cl)C3 | 117 ± 3 |
| O=[N+]=C1C[C@H](Cl)C[C@@H]1C[O-] | 153 ± 9 |

| isomer | energy |
|---|---|
| B/[S+]=C(C)/N=[B-](/CC)CCl | 0 |
| BSC(C)(Cl)N1CB1CC | 128 ± 3 |
| BSC(C)(Cl)[N+]1=C[BH-]1CC | 228 ± 3 |

| isomer | energy |
|---|---|
| C[C@@H]1S[C@@H]2NCP1O2 | 0 |
| CC1SC=NCP1O | 1 ± 2 |
| C=CP(O)CNC=S | 58 ± 2 |
| [C-]#[N+]CP(O)C(C)S | 96 ± 2 |
| C=NCS/C(C)=P\O | 97 ± 2 |

| isomer | energy |
|---|---|
| N[C@@]12CCNC[C@H]1[C@@H](P)CC2 | 0 |
| C=C(P)[C@@H]1CNCC[C@]1(C)N | 47 ± 3 |
| C=C(P)CCNCCC(C)=N | 103 ± 3 |
| CC(=N)CCNC/C=C(\C)P | 105 ± 3 |
| C=C(N)CCNC/C=C(\C)P | 116 ± 3 |
| C=NCC(C(=C)P)C(C)(C)N | 116 ± 3 |
| C=C(P)[C-]1C[NH2+]CCC1(C)N | 303 ± 3 |